Calculated relative energies of isomers, kJ/mol (gas phase, electronic energies; best shapes found; machine-learned potential)

isomer,energy
CCC1(C)C=NC(=O)C1=S,0
C=C/C(C)=C\NC(=O)C=S,29 ± 3
C/C=C(/C)C1NC(=O)C1=S,62 ± 3
C/C=C(/C)C1N=C(O)C1=S,116 ± 3
CC1=CNC(=C=S)OC1C,144 ± 3

isomer,energy
CCC1=C(C)CN(O)C1,0
CC[C@]12CN(C[C@@H]1C)O2,60 ± 3
CCC(CN=O)=C(C)C,69 ± 3

isomer,energy
C#CCCC(C)([O-])O,0
[CH-]=C=CCC(C)(O)O,41 ± 1
CC1(O)CC[C-]=CO1,45 ± 2
[CH-]=C1CCC(C)(O)O1,62 ± 2
C#CCCC([CH2-])(O)O,131 ± 1
C#CC[CH-]C(C)(O)O,137 ± 2

isomer,energy
C1CC2(CCO1)CP2,0
PC=C1CCOCC1,18 ± 2
P=CC1CCOCC1,18 ± 2
CC1OCC/C1=C/P,21 ± 2
C=C/C(=C/P)CCO,58 ± 2
PC1OCCC12CC2,71 ± 2
P/C=C1\C[CH-][OH+]CC1,368 ± 2

isomer,energy
CC(C)C(=O)F,0
CC(=O)C(C)F,57 ± 2
CC(C)=C(O)F,97 ± 2
C[C@H]1C[C@@]1(O)F,139 ± 2

isomer,energy
C#CC(=N)C(C)O,0
CC(O)C#CC=N,22 ± 2
CC(O)C1=C2[CH-][NH+]21,403 ± 2

isomer,energy
C=CCC(=O)/N=C/F,0
FC/N=C1/CC=CO1,4 ± 2
F/C=N/[C@]12C[C@H]1CO2,155 ± 2
OCC1C=C1/N=C/F,216 ± 2
[O-]CC1CC1=[N+]=CF,407 ± 3

isomer,energy
Cc1cccc(P(C)(C)=O)c1,0
C=P(C)(O)c1cccc(C)c1,152 ± 3
[CH2-]c1cccc([P+](C)(C)O)c1,288 ± 3

isomer,energy
Fc1ccoc1[SiH2]S,0
O=C1CC(F)=C1[SiH2]S,44 ± 2
O=C1C=C(F)C1[SiH2]S,55 ± 2
FC1=C([SiH2]S)[C@@H]2O[C@H]12,244 ± 2
FC1=C[C@H]2O[C@@]12[SiH2]S,253 ± 2

isomer,energy
CC1=CCC=C(O)C1=O,0
CC1=C(O)C(=O)CC=C1,8 ± 2
CC1=CCCC(=O)C1=O,31 ± 2
C=C/C=C(/C)C(=O)C=O,140 ± 2